Calculated start, saddle point and product (electronic energies, gas phase; ±3 kJ/mol)

C=C/C(=C\C)COCN → CC1CC=C1COCN (ring closure (ring of 4))

Reactant (Å):
C 0.929 1.179 -2.876
C 0.331 0.215 -2.169
C 0.325 0.106 -0.701
C 1.383 0.288 0.098
C 2.787 0.592 -0.319
C -1.023 -0.261 -0.141
O -0.959 -0.511 1.240
C -2.251 -0.733 1.793
N -2.183 -0.997 3.190
H 1.468 1.980 -2.391
H 0.874 1.192 -3.954
H -0.239 -0.540 -2.702
H 1.208 0.174 1.161
H 3.028 1.644 -0.149
H 3.488 0.008 0.278
H 2.957 0.377 -1.371
H -1.403 -1.146 -0.672
H -1.730 0.556 -0.344
H -2.719 -1.583 1.287
H -2.868 0.155 1.624
H -1.617 -1.816 3.365
H -1.751 -0.220 3.673

Transition state (Å), 193 kJ/mol above it:
C 0.942 1.452 -2.535
C 0.097 0.335 -2.288
C -0.062 0.301 -0.925
C 1.056 1.012 -0.385
C 2.457 0.448 -0.406
C -1.231 -0.171 -0.134
O -0.788 -0.699 1.101
C -1.878 -1.104 1.919
N -1.441 -1.508 3.214
H 0.625 2.420 -2.182
H 1.674 1.473 -3.341
H -0.287 -0.353 -3.032
H 0.881 1.653 0.483
H 3.209 1.233 -0.463
H 2.629 -0.104 0.521
H 2.593 -0.232 -1.242
H -1.783 -0.924 -0.713
H -1.924 0.662 0.056
H -2.400 -1.937 1.439
H -2.579 -0.269 2.020
H -0.793 -2.280 3.142
H -0.962 -0.747 3.674

Product (Å), at +28 kJ/mol:
C 0.954 1.540 -2.276
C -0.212 0.576 -2.334
C -0.350 0.508 -1.003
C 0.804 1.457 -0.721
C 1.995 0.893 0.027
C -1.301 -0.186 -0.100
O -0.576 -0.871 0.906
C -1.452 -1.581 1.773
N -0.747 -2.198 2.845
H 0.772 2.528 -2.701
H 1.902 1.159 -2.652
H -0.749 0.124 -3.156
H 0.486 2.404 -0.280
H 2.837 1.585 -0.012
H 1.749 0.701 1.070
H 2.306 -0.052 -0.420
H -1.918 -0.885 -0.677
H -1.976 0.543 0.371
H -1.977 -2.349 1.197
H -2.192 -0.886 2.181
H -0.057 -2.844 2.490
H -0.264 -1.504 3.396

Bond lengths, start to saddle to product (Å; atoms in order): C1–C4 3.14, 2.20, 1.57


FCCN=C=S.[F-] → FCC/N=C(\F)[S-] (addition)

Reactant (Å):
C 0.593 0.270 0.051
N -0.372 0.463 -0.984
C -1.262 0.577 -1.733
S -2.459 0.734 -2.803
C 0.344 -1.096 0.668
F 1.489 -1.497 1.350
H 1.582 0.283 -0.408
H 0.457 1.081 0.866
H 0.135 -1.859 -0.084
H -0.471 -1.039 1.388
F 0.113 1.917 2.028

Transition state (Å), 19 kJ/mol above it:
C 0.695 0.130 0.023
N -0.211 0.094 -1.102
C -1.198 0.747 -1.346
S -2.488 1.338 -2.063
C 0.553 -1.173 0.776
F 1.558 -1.265 1.742
H 1.717 0.213 -0.352
H 0.378 0.992 0.626
H 0.663 -2.033 0.114
H -0.408 -1.215 1.286
F -1.111 2.006 0.632

Product (Å), at -57 kJ/mol:
C 0.824 0.235 -0.018
N -0.082 0.324 -1.149
C -1.244 0.823 -0.949
S -2.537 1.062 -2.007
C 0.520 -1.030 0.751
F 1.478 -1.242 1.758
H 1.845 0.172 -0.399
H 0.760 1.088 0.661
H 0.546 -1.893 0.089
H -0.453 -0.961 1.232
F -1.508 1.255 0.369

Bond lengths, start to saddle to product (Å; atoms in order): C3–F11 4.22, 2.35, 1.41


C=[N+]([O-])[O-].O=C(Cl)CO → C=[N+]([O-])OC(=O)CO.[Cl-] (substitution at carbon)

Reactant (Å):
C -0.768 -0.340 1.713
C 0.452 0.432 2.170
O 1.597 0.188 2.134
Cl -0.117 2.000 2.995
O -0.455 -1.551 1.140
H -1.370 -0.485 2.615
H -1.297 0.338 1.041
H -0.312 -1.392 0.161
C 0.609 0.329 -2.915
N 0.159 0.038 -1.712
O -0.184 -1.186 -1.432
O 0.044 0.929 -0.803
H 0.881 1.350 -3.102
H 0.683 -0.474 -3.623

Transition state (Å), 26 kJ/mol above it:
C -0.536 -0.737 1.312
C 0.549 0.325 1.419
O 1.506 0.373 2.105
Cl -0.517 2.055 1.297
O -0.011 -1.996 1.016
H -1.010 -0.769 2.294
H -1.268 -0.409 0.576
H 0.206 -1.939 0.066
C -0.087 1.093 -1.997
N 0.372 0.073 -1.325
O 0.052 -1.142 -1.579
O 1.219 0.297 -0.330
H 0.212 2.070 -1.669
H -0.764 0.884 -2.805

Product (Å), at -30 kJ/mol:
C -0.419 -0.668 1.233
C 0.937 -0.007 1.084
O 1.715 0.217 1.958
Cl -1.272 2.541 0.787
O -0.312 -2.051 0.932
H -0.687 -0.568 2.279
H -1.165 -0.145 0.637
H -0.120 -2.096 -0.016
C -0.133 1.045 -1.717
N 0.457 -0.005 -1.256
O 0.376 -1.205 -1.619
O 1.390 0.271 -0.211
H -0.029 1.974 -1.178
H -0.815 0.873 -2.533

Changing bonds at start, saddle and product (Å; atoms numbered as listed): C2–Cl4 1.86, 2.04, 3.38; C2–O12 3.04, 1.87, 1.40